Calculated relative energies of isomers, kcal/mol (electronic energies, gas phase; best shapes found; ±0.6 kcal/mol)

CC1=CC(C#N)=CC1 < C=C/C=C(/C#N)C=C < C/C=C1\CC=C1C#N < CC#C/C(C#N)=C\C < C=CC(=C=CC)C#N < C=CC1=C(C#N)C1C
0.0, 19.0, 29.4, 30.8, 33.9, 50.3

CBC(/C=C(\C)C(C)=N)OC < C=C(N)/C(C)=C/C(BC)OC < C=C(N)C(C)(BC)/C=C/OC < CB[C@H](OC)[C@H]1CC(N)=C1C
0.0, 3.7, 6.0, 11.0